Ring closure (ring of 6), calculated (electronic energies, gas phase; closed-shell steps only; ±0.6 kcal/mol)

barrier, reaction energy in kcal/mol
C=C(C(=C=CN)NC)C(C)N>>CNC1=C(C(C)N)C[NH2+]C=[C-]1  61  37
CCC(/C=C\Cl)=C/C=O>>CCC1=CC(Cl)OC=C1  24  -10
C=CC1=C(N=C)PC1>>C1=C2CPC2=NCC1  26  -13
C=NC=C=C=CC>>CC1C#CC=NC1  35  12
C=C1C(=O)/C1=N\N=C=O>>C=C1C2=C1OC(=O)N=N2  33  30
C#C/N=C(\C=O)C(C)(F)CN>>CC(F)(CN)C1=COC=C=N1  39  18